Calculated reactions (gas phase, no zero-point energy; products apart; closed-shell steps only; machine-learned potential)

C[C@H]1C=CCC[C@@:1]1([CH3:2])[NH2:3]>>CC1C=CCC[C:1]1=[NH:3].[CH4:2]
broken C1–C2, N3–H4; formed C2–H4
activation energy 85 ± 2 kcal/mol, reaction energy +14 ± 1 kcal/mol

C[C@H:1]1C=CCC[C@@:2]1(C)[NH2:3]>>C[CH2:1]/C=C\CC[C:2](C)=[NH:3]
broken C1–C2, N3–H4; formed C1–H4
activation energy 98 ± 1 kcal/mol, reaction energy +16 ± 1 kcal/mol